Hydrogen transfer between molecules, calculated (electronic energies, gas phase; relative to the pair in contact; products in contact; ±0.7 kcal/mol)

(barrier, reaction energy; kcal/mol)
COC(=O)CSC.C[S-] | CO/C([O-])=C/SC.CS | 12 | 9
C=C[O-].CC(=O)OCC1CC1 | C=C([O-])OCC1CC1.C=CO | 10 | 9
COC(=O)COc1ccccc1.[CH2-]C#N | CC#N.CO/C([O-])=C/Oc1ccccc1 | 4 | -16
CC(=O)OCC1CCC1.[C-]#N | C#N.C=C([O-])OCC1CCC1 | 18 | 15
C=CCC(=O)OC.[CH2-]C#N | C=CCC(=O)O[CH2-].CC#N | 26 | 21
C=C(C)COC(C)=O.[OH-] | O.[CH2-]/C(C)=C/OC(C)=O | 3 | -2